Calculated reactions, lowest barriers found (gas phase, electronic energies; relative to the pair in contact; products in contact; from a machine-learned potential, ±0.7 kcal/mol)

# CC#[O+].CC(=O)NC(N)=O

| product | reaction energy (kcal/mol) | barrier (kcal/mol) |
|---|---|---|
| CC(=O)O/C(C)=[NH+]\C(N)=O | -1 | 1 |

---

# CC#[O+].CC(=O)NC(F)F

| product | reaction energy (kcal/mol) | barrier (kcal/mol) |
|---|---|---|
| CC(=O)/[NH+]=C/F.CC(=O)F | -11 | 9 |

---

# CC#[O+].CC(=O)NC(=O)O

| product | reaction energy (kcal/mol) | barrier (kcal/mol) |
|---|---|---|
| CC(=O)O/C(C)=[NH+]\C(=O)O | 1 | 1 |

---

# CN(C)CC(N)=O.[NH4+]

| product | reaction energy (kcal/mol) | barrier (kcal/mol) |
|---|---|---|
| C[NH+](C)CC(N)=O.N | -4 | 0 |
| C[NH+](C)CC(=N)O.N | 13 | 50 |

---

# CC(=O)Nc1ccc(C(F)(F)F)cc1.[NH4+]

| product | reaction energy (kcal/mol) | barrier (kcal/mol) |
|---|---|---|
| CC(=O)[NH+]=C1C=CC(=C(F)F)C=C1.F.N | 13 | 17 |

---

# CC(=O)Nc1cccs1.[N-]=[N+]=[N-]

| product | reaction energy (kcal/mol) | barrier (kcal/mol) |
|---|---|---|
| CC(=O)N[C@]12N=N[N-][C@H]1C=CS2 | 25 | 49 |
| CC(=O)N([NH-])c1cccs1.N#N | 8 | 60 |